Loss of fluoromethane, calculated (electronic energies, gas phase; products apart; closed-shell steps only; machine-learned potential)

barrier, reaction energy in kcal/mol
FCC1C=CCC=C1 → CF.c1ccccc1: 69.5 ± 0.6, -9.6 ± 0.6
FCC1(F)CCCC1 → CF.FC1=CCCC1: 97.4 ± 2.1, 27.7 ± 0.6
N#CC[C@@H]1C=C[C@@H](CF)C=C1 → CF.N#CCc1ccccc1: 70.2 ± 0.8, -9.2 ± 0.8
C[C@H](CO)[C@](C)(N)CF → CC(=N)C(C)CO.CF: 85.3 ± 2.1, 16.9 ± 0.6